Computed reactions, easiest found (gas phase, no zero-point energy; products apart; closed-shell steps only; ±0.9 kcal/mol)

From CC(=O)NC(=S)Cc1ccco1
  C/C(O)=N\C(=S)Cc1ccco1   activation energy 42 kcal/mol   energy change 11 kcal/mol  ([1,3] hydrogen shift)
  CC(=O)N1C(=S)CC12C=CCO2   activation energy 67 kcal/mol   energy change 16 kcal/mol
  C=C(O)NC(=S)Cc1ccco1   activation energy 72 kcal/mol   energy change 15 kcal/mol  ([1,3] hydrogen shift)
  C.O=C=NC(=S)Cc1ccco1   activation energy 87 kcal/mol   energy change 19 kcal/mol  (loss of methane)
  CC(=O)N=C=S.Cc1ccco1   activation energy 92 kcal/mol   energy change 16 kcal/mol

From CC(=S)c1ccc(C(F)(F)F)cc1
  C=C1SC12C=CC(C(F)(F)F)=CC2   activation energy 76 kcal/mol   energy change 40 kcal/mol